Addition: 15 computed examples (gas phase, no zero-point energy; relative to separate molecules; closed-shell steps only; ±0.8 kcal/mol)

barrier in kcal/mol
C=C/C=C/OC.O=C1C=C(S)C(=O)O1 → C/C=C/C(OC)C1=C(S)C(=O)OC1=O: 65.0
F.O=C1C=C(Cl)C(=O)O1 → O=C1OC(O)(F)C=C1Cl: 38.8
C/C(=C/N[O-])[S+]=O.F[C@@]12B[C@@H]1C2 → C/C(=C/NO[BH-]1C2CC12F)[S+]=O: 14.9
NO.O=C1C=C(C(=O)O)C(=O)O1 → O=C1C=C(C(=O)O)C(O)(NO)O1: 27.7
C=CC1=CC(=O)OC1=O.CN → C/C=C1\C(=O)OC(=O)C1NC: 49.9
C=C([SiH3])CS.O=C1NC(Cl)O1 → O=C1O[C@@H](Cl)N1C[C@@H]([SiH3])CS: 61.8
O.O=C1C=C([SiH3])C(=O)O1 → O=C1C=C([SiH3])C(O)(O)O1: 41.2
N.O=C1C=C(c2ccc(F)cc2)C(=O)O1 → N[C@]1(C2=CC(=O)OC2=O)C=C[C@@H](F)C=C1: 66.8
CSC1=C(Br)N1.O=C1CNN1F → CS[C@@]1(OC2=CNN2F)N[C@H]1Br: 20.0
C=CO.O=C1C=C(CF)C(=O)O1 → O=CCC1(O)C=C(CF)C(=O)O1: 21.1
BC.CC(=O)OC1=CC(=O)OC1=O → CBC1C(=O)OC(O)=C1OC(C)=O: 76.8
CBC.O=C1C=C(O)C(=O)O1 → CB(C)OC1C=C(O)C(=O)O1: 8.8
N.O=C1C=C(c2ccc(Cl)cc2)C(=O)O1 → NC1CC(Cl)=CC=C1C1=CC(=O)OC1=O: 62.4
C=C=C(N)NN.C=C=CCCN → C=C=C(N)N(N)C(=C)CCCN: 75.8
CS(=O)(=O)C1=CC(=O)OC1=O.F → CS(=O)(=O)C1=CC(=O)OC1(O)F: 36.0